Loss of carbon monoxide, calculated barrier (gas phase, electronic energies; closed-shell steps only; machine-learned potential)

(barrier; kJ/mol)
- [NH+]#CCC=O → CC#[NH+].[C-]#[O+]: 186 ± 1
- CO[SiH2]/C=C(\C)OC=O → CO[SiH2]CC(C)=O.[C-]#[O+]: 190 ± 3
- CO[SiH2]/C=C(\C)OC=O → CO[SiH2]/C=C(\C)O.[C-]#[O+]: 260 ± 3
- CCC(=O)/N=C/C=O → [C-]#[O+].[CH]NC(=O)CC: 264 ± 2
- N/N=C(/O)C(=O)F → N/N=C(/O)F.[C-]#[O+]: 268 ± 2
- C=C1CC(=C=O)C(F)N1C → C=C1C=CC(F)N1C.[C-]#[O+]: 308 ± 9
- C=C1C[C@H](C)[C@](C)(C=O)C1 → C=C1C[C@H](C)[C@@H](C)C1.[C-]#[O+]: 345 ± 9